Loss of hydrogen: 12 computed examples (electronic energies, gas phase; products apart, ions in contact; closed-shell steps only; machine-learned potential)

(barrier, reaction energy; kJ/mol)
COC[C@@H]1[CH+]CC[C@H]1CCl>>COC1=CCCC(CCl)[CH+]1.[H][H]  193 ± 3  +59 ± 3
CC[SiH2]SC(O)Br>>CC[Si@@H]1O[C@@H](Br)S1.[H][H]  195 ± 2  -9 ± 2
C/C=C(/F)S>>C=CC(F)=S.[H][H]  218 ± 1  +106 ± 1
CCC(C)(C)C(C)N=N>>CCC(C)(C)C(C)=[N+]=[N-].[H][H]  225 ± 3  +124 ± 3
S/C=C\CS>>S=C/C=C\S.[H][H]  234 ± 2  +117 ± 2
C1N[SiH2]C12CN2>>[H][H].[SiH-]=[NH+]CC1=NC1  310 ± 2  +198 ± 2
CP1CC=CN1>>CP1=CC=CN=1.[H][H]  317 ± 2  +114 ± 2
NC1=C(O)C(O)(O)C1>>N=C1CC(O)(O)C1=O.[H][H]  320 ± 2  +107 ± 2
N/C=C1\CCOCP1>>N=CC1=PCOCC1.[H][H]  345 ± 2  +154 ± 2
CC(C)(C#N)SCO>>CC(C)(C#N)SC=O.[H][H]  375 ± 2  +88 ± 2
CC[SiH]([SiH3])CC>>CC[Si]1([SiH3])CC1.[H][H]  384 ± 2  +179 ± 2
CC[SiH]([SiH3])CC>>CC[SiH]1CC[SiH2]1.[H][H]  384 ± 2  +123 ± 2